Calculated reaction path (electronic energies, gas phase; ±0.6 kcal/mol)

C[C@H]1[SiH2]CC[C@@H]1CN → C=C1CC[SiH2]C1C.N (loss of ammonia)

Reactant (Å):
C -1.140 2.047 0.449
C -0.859 0.725 -0.257
Si -0.285 0.857 -2.048
C 0.934 -0.576 -1.988
C 0.655 -1.211 -0.610
C 0.270 -0.110 0.384
C -0.116 -0.665 1.746
N 1.019 -1.331 2.383
H -0.247 2.674 0.462
H -1.926 2.608 -0.058
H -1.459 1.904 1.482
H -1.768 0.110 -0.248
H 0.373 2.159 -2.307
H -1.373 0.693 -3.038
H 0.836 -1.293 -2.800
H 1.954 -0.190 -2.018
H -0.187 -1.908 -0.691
H 1.515 -1.782 -0.261
H 1.143 0.539 0.527
H -0.990 -1.317 1.614
H -0.422 0.155 2.396
H 1.239 -2.189 1.897
H 0.785 -1.594 3.331

Transition state (Å), 72.4 kcal/mol above it:
C -1.207 1.910 0.565
C -0.975 0.664 -0.283
Si -0.246 0.975 -1.988
C 0.767 -0.608 -2.114
C 0.368 -1.344 -0.819
C 0.085 -0.296 0.251
C -0.131 -0.863 1.622
N 1.274 -0.692 2.227
H -0.282 2.482 0.661
H -1.965 2.561 0.127
H -1.548 1.662 1.574
H -1.944 0.149 -0.423
H 0.584 2.202 -2.002
H -1.260 1.116 -3.065
H 0.578 -1.199 -3.010
H 1.829 -0.363 -2.090
H -0.534 -1.950 -1.025
H 1.146 -2.051 -0.511
H 1.502 -0.051 1.321
H -0.391 -1.923 1.701
H -0.812 -0.276 2.235
H 1.808 -1.557 2.251
H 1.309 -0.241 3.139

Product (Å), at 11.6 kcal/mol:
C -1.710 1.696 0.357
C -1.509 0.499 -0.559
Si -0.785 0.825 -2.277
C 0.180 -0.791 -2.411
C -0.262 -1.572 -1.150
C -0.551 -0.561 -0.066
C 0.073 -0.542 1.113
N 2.979 -0.189 3.447
H -0.768 2.219 0.521
H -2.413 2.406 -0.077
H -2.099 1.394 1.331
H -2.473 0.005 -0.737
H 0.089 2.019 -2.279
H -1.817 1.009 -3.321
H 0.006 -1.350 -3.329
H 1.248 -0.577 -2.354
H -1.181 -2.120 -1.372
H 0.484 -2.298 -0.827
H 3.790 0.379 3.239
H 0.800 -1.299 1.374
H -0.106 0.230 1.847
H 3.301 -1.146 3.499
H 2.677 0.067 4.377

Changing bonds at start, saddle and product (Å; atoms numbered as listed): C6–H19 1.10, 1.79, 5.54; C7–N8 1.46, 1.54, 3.74; N8–H19 2.64, 1.13, 1.01